Loss of acetylene, calculated reaction energy (gas phase, no zero-point energy; products apart; closed-shell steps only; ±0.5 kcal/mol)

reaction energy in kcal/mol
- C#C/C=C/C=C/CC → C#C.C#C/C=C/CC: 44
- C=CC/C=C(/C)OC(F)(F)F → C#C.C=CC(C)OC(F)(F)F: 40
- C#CC(O)N(C)CC → C#C.CCN(C)C=O: -3
- C/C=C/[SiH3] → C#C.C[SiH3]: 38
- C=CC(C)(CCO)C(=N)CC → C#C.CC/C(N)=C(/C)CCO: 39
- C=CN(C)C=C=N → C#C.C/N=C\C=N: 27
- C=C/C=C/C → C#C.C=CC: 44
- C=COC=C(C)C → C#C.CC(C)C=O: 25
- C#CCNC → C#C.C=NC: 22
- C=CC/C=C/C → C#C.C=CCC: 40
- C=CC/C(C)=C\S → C#C.C=C(C)CS: 40
- C/C=C/B(O)O → C#C.CB(O)O: 40